Calculated reactions, lowest barriers found (gas phase, no zero-point energy; relative to separate molecules; products in contact; from a machine-learned potential)

**CC(=S)C#COC1CO1**
→ CC(=S)C(=C=O)CC=O: activation energy 34.5 ± 0.7 kcal/mol   ΔE -64.7 ± 0.6 kcal/mol
→ CC(=C=C=O)SC1CO1: activation energy 43.6 ± 0.6 kcal/mol   ΔE -21.7 ± 0.6 kcal/mol  ([1,5] shift of a group)
→ C=COC(=C=O)C(C)=S: activation energy 49.1 ± 0.7 kcal/mol   ΔE -37.8 ± 0.6 kcal/mol
→ CC(=O)OC#CC(C)=S: activation energy 60.1 ± 2.1 kcal/mol   ΔE -40.0 ± 0.6 kcal/mol
→ C=C(S)C#COC1CO1: activation energy 60.2 ± 0.6 kcal/mol   ΔE 6.8 ± 0.6 kcal/mol  ([1,3] hydrogen shift)
→ CC(=S)C#COCC=O: activation energy 64.1 ± 2.1 kcal/mol   ΔE -16.3 ± 0.6 kcal/mol
→ CC1=C([C@]23CO[C@H]2O3)S1: activation energy 71.5 ± 0.6 kcal/mol   ΔE 13.7 ± 0.6 kcal/mol
**CSC(=N)SC.ClC1=NOCO1**
→ CSC(=N)[S+](C)CO/N=C(\[O-])Cl: activation energy 23.9 ± 0.8 kcal/mol   ΔE 17.5 ± 0.8 kcal/mol
→ CSC(=NCO/C(Cl)=N\O)SC: activation energy 55.8 ± 0.8 kcal/mol   ΔE -6.5 ± 0.8 kcal/mol
→ CSC=N.C[S-].Clc1noc[o+]1: activation energy 78.7 ± 2.3 kcal/mol   ΔE 74.0 ± 2.3 kcal/mol